Easiest reactions found, calculated (electronic energies, gas phase; products apart; closed-shell steps only; from a machine-learned potential, ±3 kJ/mol)

From CC/C=C(/[SiH3])NC

| product | barrier (kJ/mol) | reaction energy (kJ/mol) | kind |
|---|---|---|---|
| C.C=C/C([SiH3])=N/C | 286 | 82 | loss of methane |

From COC1N=C2CC2=CO1

| product | barrier (kJ/mol) | reaction energy (kJ/mol) | kind |
|---|---|---|---|
| CO/C=N\C1=C(C=O)C1 | 30 | -55 | ring opening |
| C1=NC2CC2=CO1.C=O | 179 | -2 | loss of formaldehyde |
| COC1=NC2=C(CO1)C2 | 203 | -38 | [1,5] hydrogen shift |
| COC1=N[C@@]23C[C@@H]2[C@H]3O1 | 225 | -106 |  |
| COC1OC=NC2=C1C2 | 256 | -6 | [1,5] shift of a group |

From CO[C@@H]([SiH3])[SiH2][C@H](O)CN

| product | barrier (kJ/mol) | reaction energy (kJ/mol) | kind |
|---|---|---|---|
| COC([SiH2]O)[SiH2]CCN | 273 | -178 |  |
| CN.COC([SiH3])[SiH2]C=O | 405 | 101 | loss of methylamine |
| C=N.COC([SiH3])[SiH2]CO | 454 | 113 |  |